Isomers by computed energy, kJ/mol (gas phase, electronic energies; best shapes found)

C=C=C(C=N)/C=C/N  0
C=C1C(C=N)=CC1N  2 ± 2
C#C/C(C=N)=C\CN  25 ± 2
CC1=C(C=N)C1C=N  68 ± 2
C=C1C(=C=CN)C1N  159 ± 2

---

S=C1SC1CCBr  0
CC(Br)C(=S)C=S  2 ± 2
S=C1[C@H](Br)C[C@@H]1S  27 ± 2
SC1=C(Br)CC1S  34 ± 2
S[C@]12S[C@H]1C[C@H]2Br  40 ± 2
[S-][C@H]1C(=[SH+])C[C@H]1Br  219 ± 9

---

C=C/C(C)=C(/Cl)C=C  0
C=C1C(Cl)=C(C)C1C  20 ± 2
C=C=C(Cl)/C(C)=C/C  62 ± 2
C=CC1(C)C(C)=C1Cl  137 ± 2

---

CC(=O)C1=C(C)CCC1  0
C=CC/C(C)=C/C(C)=O  84 ± 2
CC#CC(C)CCC=O  152 ± 2
CC#C/C(C)=C\CCO  177 ± 2
C=C(C#CC)CCCO  191 ± 2
CC1=C=C(C)OCCC1  195 ± 2
C=CCOC(C)C#CC  239 ± 2